[1,3] hydrogen shift, calculated (gas phase, electronic energies; closed-shell steps only; machine-learned potential, ±2 kJ/mol)

(reaction energy, barrier; kJ/mol)
[BH3-][N+]#CCC | BN=CCC | -71 | 94
C[C@H]1C[C@H](/N=N/S)O1 | C[C@H]1C[C@H](NN=S)O1 | -6 | 121
CCC(P)/C(O)=N\C | CCC(P)C(=O)NC | -57 | 137
CC(O)NNS | CC(O)[NH2+]N[S-] | 105 | 142
CN[C@H](NC(C)=O)[C@H](F)S | C[NH2+][C@H](/N=C(/C)[O-])[C@H](F)S | 132 | 179
CSC(C)=C=C(C)O | CS/C(C)=C\C(C)=O | -88 | 184
BSC1CC=C(O)O1 | BSC1CCC(=O)O1 | -99 | 236
CC(=S)SC1CC1 | C=C(S)SC1CC1 | 45 | 250
BNSC(=N)C(=C)O | BNSC(=N)C(C)=O | -36 | 254
C=C1NCCC=C1C | CC1=CCCN=C1C | -14 | 261
C[BH2-]OC(=[NH2+])CC(=O)O | C[BH2-]OC(=[NH2+])C=C(O)O | 47 | 293
C=C=C=NCCl | C=C=C/N=C/Cl | -35 | 295
N=C1CC(F)N1N | N=C1C[C-](F)N1[NH3+] | 288 | 303
CN/C(=C/F)C(C)C(C)=N | CNC(=C/F)/C(C)=C(\C)N | 11 | 307
N[C@H](O)[C@H](N)CO | N[C-](O)C([NH3+])CO | 284 | 326